Lowest calculated barriers found (electronic energies, gas phase; relative to separate molecules; products apart, ions in contact; closed-shell steps only)

# C/C(=[NH+]/PO)O[BH-]1OC1N=O

| product | barrier (eV) | reaction energy (eV) |
|---|---|---|
| C=C(NPO)[OH+][BH-]1OC1N=O | 3.25 ± 0.03 | 1.46 ± 0.03 |
| CC1([OH+][BH-]2OC2N=O)NP1O | 3.26 ± 0.09 | 1.42 ± 0.03 |


# CCC(NN)C(C)=O

| product | barrier (eV) | reaction energy (eV) |
|---|---|---|
| CC/C=C(/C)O.N=N | 2.07 ± 0.03 | 1.26 ± 0.02 |
| CC/C(NN)=C(\C)O | 2.27 ± 0.02 | 0.41 ± 0.02 |
| CCC(=N)C(C)=O.N | 2.70 ± 0.02 | -0.57 ± 0.02 |
| C=C(O)C(CC)NN | 3.18 ± 0.02 | 0.59 ± 0.02 |
| C.CCC1NNC1=O | 4.36 ± 0.02 | 0.58 ± 0.02 |


# C=C(Cl)C(F)=C=O

| product | barrier (eV) | reaction energy (eV) |
|---|---|---|
| O=C1CC(Cl)=C1F | 0.88 ± 0.02 | -0.45 ± 0.02 |
| C=C=C(F)C(=O)Cl | 1.51 ± 0.02 | -0.18 ± 0.02 |


# FC1OC[BH-]1/[S+]=C1/CCCO1

| product | barrier (eV) | reaction energy (eV) |
|---|---|---|
| F[C@@H]1BS[C@@]2(CCCO2)CO1 | 1.02 ± 0.03 | -1.69 ± 0.03 |
| F[C@@H]1OCBS[C@@]12CCCO2 | 1.07 ± 0.03 | -1.79 ± 0.03 |


# C/C(=N/O)[C@@H]1C[C@H]1C

| product | barrier (eV) | reaction energy (eV) |
|---|---|---|
| CCC/C=C(\C)N=O | 2.46 ± 0.02 | 0.31 ± 0.02 |
| C/C(=C/C(C)C)N=O | 2.58 ± 0.02 | 0.31 ± 0.02 |


# CN(O)[C@@H]1O[C@H]1N

| product | barrier (eV) | reaction energy (eV) |
|---|---|---|
| CN(O)C(O)C=N | 1.24 ± 0.02 | -0.56 ± 0.02 |
| CN1O[C@@H](N)[C@@H]1O | 2.57 ± 0.02 | -0.40 ± 0.02 |
| C=N[C@@H]1O[C@H]1N.O | 2.69 ± 0.02 | -0.98 ± 0.02 |
| C/N=C(\[O-])C=[NH2+].O | 2.90 ± 0.02 | -1.36 ± 0.02 |


# C[C@@H]([SiH3])[C@@H](C)CP

| product | barrier (eV) | reaction energy (eV) |
|---|---|---|
| C=P.CCC(C)[SiH3] | 3.68 ± 0.02 | 1.04 ± 0.02 |
| C/C=C(\C)[SiH3].CP | 4.27 ± 0.02 | 0.80 ± 0.02 |


# CC1(N=O)C=C1.COC(N)ON

| product | barrier (eV) | reaction energy (eV) |
|---|---|---|
| COC(N)O/[NH+]=C/C=C(/C)N[O-] | 1.83 ± 0.09 | -2.83 ± 0.04 |


# C=C(C)NC1CCCN1C

| product | barrier (eV) | reaction energy (eV) |
|---|---|---|
| C=C(C)[N-]C1CCC[NH+]1C | 1.84 ± 0.03 | 1.56 ± 0.03 |
| CC(C)=NC1CCCN1C | 2.78 ± 0.03 | -0.11 ± 0.03 |
| [CH-]=C(C)[NH2+]C1CCCN1C | 3.25 ± 0.03 | 2.95 ± 0.03 |
| C=C([CH2-])[NH2+]C1CCCN1C | 3.37 ± 0.03 | 2.50 ± 0.03 |
| C=C(C)/N=C/N(C)CCC | 3.49 ± 0.03 | 0.12 ± 0.03 |
| C1=NCCC1.C=C(C)NC | 3.95 ± 0.03 | 0.62 ± 0.03 |


# COC1(C)OOOB1S

| product | barrier (eV) | reaction energy (eV) |
|---|---|---|
| CO/C(C)=[O+]\[O-].O=BS | 0.56 ± 0.03 | -0.55 ± 0.03 |
| COC(C)=O.SB1OO1 | 1.11 ± 0.03 | -2.47 ± 0.03 |
| COC(C)(B=O)[O+]=O.[SH-] | 1.33 ± 0.09 | 1.25 ± 0.09 |


# CO[C@]12CC(=O)C[C@H](O1)O2

| product | barrier (eV) | reaction energy (eV) |
|---|---|---|
| COC(=O)CC(=O)CC=O | 1.07 ± 0.02 | -0.77 ± 0.02 |
| CO[C@]12C=C(O)C[C@H](O1)O2 | 3.34 ± 0.02 | 0.68 ± 0.02 |
| CO[C@]12CC(O)=C[C@H](O1)O2 | 3.40 ± 0.02 | 0.90 ± 0.02 |


# CC(N)C(=O)C1=CCC1

| product | barrier (eV) | reaction energy (eV) |
|---|---|---|
| C=CC(=C)C(=O)C(C)N | 1.54 ± 0.03 | -0.24 ± 0.03 |
| CC(N)/C(O)=C1/C=CC1 | 3.61 ± 0.03 | 0.55 ± 0.03 |